Calculated reaction path (electronic energies, gas phase; ±0.02 eV)

C=C1[C@H]2[C@@H](CC)[C@]12Cl → C=C1CC(CC)=C1Cl

Reactant (Å):
C 2.921 -1.465 0.684
C 1.829 -0.738 0.495
C 1.093 0.472 0.820
C -0.309 0.013 0.516
C -1.316 1.030 0.042
C -2.478 0.365 -0.683
C 0.777 -0.393 -0.428
Cl 0.898 -0.033 -2.106
H 3.583 -1.266 1.513
H 3.163 -2.267 0.004
H 1.448 1.489 0.840
H -0.720 -0.770 1.149
H -1.683 1.588 0.905
H -0.821 1.746 -0.616
H -2.987 -0.345 -0.031
H -2.123 -0.179 -1.559
H -3.209 1.100 -1.014

Transition state (Å), 2.24 eV above it:
C 2.922 -1.202 0.514
C 1.684 -0.708 0.513
C 0.969 0.330 1.303
C -0.135 0.244 0.237
C -1.236 1.169 -0.154
C -2.409 0.448 -0.809
C 0.577 -0.756 -0.479
Cl 0.733 -0.867 -2.186
H 3.633 -0.928 1.279
H 3.244 -1.858 -0.283
H 0.853 0.437 2.377
H -0.284 -0.383 1.263
H -1.564 1.725 0.724
H -0.809 1.899 -0.847
H -2.862 -0.261 -0.118
H -2.081 -0.103 -1.688
H -3.172 1.160 -1.116

Product (Å), at -1.28 eV:
C 2.729 -1.451 0.608
C 1.633 -0.716 0.451
C 0.747 0.158 1.346
C -0.066 0.419 0.076
C -1.280 1.231 -0.205
C -2.398 0.409 -0.847
C 0.748 -0.369 -0.657
Cl 0.788 -0.813 -2.309
H 3.214 -1.535 1.569
H 3.158 -1.979 -0.232
H 1.245 1.032 1.766
H 0.219 -0.385 2.131
H -1.631 1.682 0.724
H -1.009 2.056 -0.869
H -2.720 -0.389 -0.180
H -2.056 -0.046 -1.774
H -3.258 1.038 -1.069

Bond lengths, start to saddle to product (Å; atoms in order): C3–C7 1.55, 2.12, 2.07; C4–H12 1.09, 1.21, 2.22; C3–H12 2.22, 1.44, 1.09